Easiest reactions found, calculated (gas phase, no zero-point energy; reactants and products apart; closed-shell steps only)

Reactions of C=CO/C=C/C
  C#CC.CC=O   barrier 2.67 ± 0.01 eV, ΔE = 0.76 ± 0.01 eV  (loss of acetaldehyde)
  C#C.CCC=O   barrier 2.73 ± 0.01 eV, ΔE = 0.97 ± 0.01 eV  (loss of acetylene)
  C=C[C@H]1O[C@H]1C   barrier 2.84 ± 0.01 eV, ΔE = 0.15 ± 0.01 eV
  C[C@H]1C[C@H]2O[C@@H]12   barrier 2.99 ± 0.09 eV, ΔE = 0.50 ± 0.01 eV
  C[C@H]1C[C@@H]2O[C@H]12   barrier 3.01 ± 0.09 eV, ΔE = 0.50 ± 0.01 eV
  C=CC(C)C=O   barrier 3.11 ± 0.01 eV, ΔE = -0.67 ± 0.01 eV  ([1,3] shift of a group)

---

Reactions of C=CC(=C)ON=C
  C#N.C=CC(C)=O   barrier 1.13 ± 0.02 eV, ΔE = -1.64 ± 0.02 eV  (loss of hydrogen cyanide)
  C=NOC1=CCC1   barrier 1.96 ± 0.02 eV, ΔE = 0.39 ± 0.02 eV  (ring closure (ring of 4))
  C=C=CCCN=O   barrier 2.29 ± 0.02 eV, ΔE = 0.93 ± 0.02 eV  ([3,3] sigmatropic shift)
  C#CC=C.C=[NH+][O-]   barrier 2.58 ± 0.02 eV, ΔE = 1.88 ± 0.02 eV

---

Reactions of CC1=C[C@H](N)[C@H](C)O1
  CC(=O)[C@H]1[C@@H](C)[C@H]1N   barrier 2.49 ± 0.03 eV, ΔE = 0.31 ± 0.03 eV  ([1,3] shift of a group)
  CC/C(N)=C\C(C)=O   barrier 2.74 ± 0.03 eV, ΔE = -0.38 ± 0.02 eV
  C/C=C(\N)CC(C)=O   barrier 2.88 ± 0.03 eV, ΔE = -0.20 ± 0.02 eV
  C=CC(N)/C=C(/C)O   barrier 2.96 ± 0.03 eV, ΔE = 0.44 ± 0.02 eV
  C=CC(N)CC(C)=O   barrier 3.16 ± 0.02 eV, ΔE = 0.15 ± 0.02 eV

---

Reactions of BN([SiH2]C)C(O)C(=S)C#C
  C=C1BN([SiH2]C)C(O)C1=S   barrier 1.53 ± 0.03 eV, ΔE = -1.99 ± 0.03 eV
  BN1[C@H](O)C(=C=C)S[Si@@H]1C   barrier 1.73 ± 0.03 eV, ΔE = -1.77 ± 0.03 eV
  C=C=C1SBN([SiH2]C)C1O   barrier 1.97 ± 0.03 eV, ΔE = -1.96 ± 0.03 eV
  BN1[C@H](O)C(S)=C=C[Si@H]1C   barrier 2.07 ± 0.03 eV, ΔE = -0.42 ± 0.03 eV
  BN1[SiH2]/C(=C\C)C(=S)C1O   barrier 2.91 ± 0.03 eV, ΔE = -1.34 ± 0.03 eV
  BN([SiH2]C)C(=O)C(S)=C=C   barrier 3.02 ± 0.09 eV, ΔE = -0.82 ± 0.03 eV
  BN([SiH2]C)C1OCC2=C1S2   barrier 3.67 ± 0.09 eV, ΔE = 1.56 ± 0.03 eV

---

Reactions of N#CC1=C2NC12.O=C=CP(O)S
  N#CC1=CNC1SP(O)C=C=O   barrier 0.13 ± 0.04 eV, ΔE = -3.30 ± 0.04 eV
  N#CC1=CNC1C(=C=O)P(O)S   barrier 0.36 ± 0.04 eV, ΔE = -3.30 ± 0.04 eV

---

Reactions of CSC(=O)/C=C(/C)[SiH3]
  CSC1=CC(C)[SiH2]O1   barrier 1.67 ± 0.02 eV, ΔE = -0.92 ± 0.02 eV
  CS/C(O)=C/C(C)=[SiH2]   barrier 2.05 ± 0.02 eV, ΔE = 1.66 ± 0.02 eV  ([1,5] hydrogen shift)
  CSC1C=C(C)[SiH2]O1   barrier 2.56 ± 0.02 eV, ΔE = -1.02 ± 0.02 eV